Calculated reaction energies (electronic energies, gas phase; relative to separate molecules; products apart, ions in contact; closed-shell steps only)

O=C(O)C[C@@H]1N[C@@H]1S
  NC(C=S)CC(=O)O   ΔE -13.1 ± 0.6 kcal/mol
  O=C(O)CCNC=S   ΔE -28.4 ± 0.6 kcal/mol
  O=C(O)C/C=N/CS   ΔE -10.7 ± 0.6 kcal/mol


CSC[BH-](C)[s+]1oc(Br)c(C)oc(=S)o1
  CSC[S+]1OC(=S)O/C(C)=C(/Br)O[BH-]1C   ΔE -37.0 ± 1.1 kcal/mol
  CSC[BH-](C)[S+]1OC(=S)C(Br)(C(C)=O)O1   ΔE -18.4 ± 1.1 kcal/mol
  C=C=C(Br)O[S+](OC(=O)S)[BH-](C)CSC   ΔE 3.1 ± 1.1 kcal/mol


C#CC(O)(SC)/C(=C\F)CC
  C=C=C(O)/C(=C\F)CC.C=S   ΔE 18.5 ± 0.8 kcal/mol
  C#CC(=O)/C(=C\F)CC.CS   ΔE 7.0 ± 0.8 kcal/mol
  C#C.CC/C(=C/F)C(=O)SC   ΔE -0.8 ± 0.8 kcal/mol
  C=C1OC1(SC)/C(=C\F)CC   ΔE -2.8 ± 0.8 kcal/mol


C/[O+]=C(\O)CCl
  C[OH+]C(=O)CCl   ΔE 21.1 ± 0.4 kcal/mol
  C=[O+]C(O)CCl   ΔE 28.9 ± 0.4 kcal/mol
  CCl.C[O+]=C=O   ΔE 36.0 ± 0.4 kcal/mol
  CO/C([OH2+])=C/Cl   ΔE 45.7 ± 0.4 kcal/mol


SCCl.[CH2-][S+](C)C
  C[S+](C)C.[S-]CCl   ΔE -22.1 ± 0.5 kcal/mol


O=C(O)[C@@H]1N[C@H]1C1CCC1
  [O-]/C(O)=C\[NH+]=C\C1CCC1   ΔE 9.0 ± 0.7 kcal/mol
  O=C(O)/C=N/CC1CCC1   ΔE -1.7 ± 0.7 kcal/mol
  C1CC(C2CN2)C1.O=C=O   ΔE -0.3 ± 0.7 kcal/mol


Oc1ncco1.S=c1ocno1
  O=c1occn1C1(S)OC=NO1   ΔE -8.5 ± 0.9 kcal/mol
  O[C@@]12N=C[C@@H](O1)S[C@]21OC=NO1   ΔE 4.8 ± 0.9 kcal/mol
  O[C@@]12N=C[C@@H](O1)S[C@@]21OC=NO1   ΔE 6.1 ± 0.9 kcal/mol
  SC1(Oc2ncco2)OC=NO1   ΔE 2.8 ± 0.8 kcal/mol
  O=C1N=CCO1.S=c1o[c-][nH+]o1   ΔE 30.1 ± 0.8 kcal/mol
  O=c1occn1SC1OC=NO1   ΔE -0.9 ± 0.8 kcal/mol


C[C@@H]1N[C@@H]1c1ccc(N)cc1
  CC/N=C/c1ccc(N)cc1   ΔE -13.6 ± 0.8 kcal/mol


C=C(/N=C(\F)ON)NCC=N
  N=C1CN/C(=N/C(F)ON)C1   ΔE -25.1 ± 0.8 kcal/mol


CC1CC(=O)N=C1CCl
  CC1CC(=O)N/C1=C/Cl   ΔE -5.8 ± 0.6 kcal/mol
  C=C(C)C(CCl)N=C=O   ΔE 9.9 ± 0.6 kcal/mol
  CC1=C(CCl)NC(=O)C1   ΔE -5.8 ± 0.6 kcal/mol
  CC1C=C(O)N=C1CCl   ΔE 12.4 ± 0.6 kcal/mol
  C=C/C(CCl)=N\C(=C)O   ΔE 35.7 ± 0.6 kcal/mol
  CC(C=C=O)C(=N)CCl   ΔE 27.3 ± 0.6 kcal/mol
  CC1=C(CCl)N=C(O)C1   ΔE 5.6 ± 0.6 kcal/mol


C[Si](C)(C)[C@@H]1N[C@H]1c1ccco1
  C[Si](C)(C)N/C=C/c1ccco1   ΔE -33.1 ± 0.8 kcal/mol
  C[Si](C)(C)N/C=C\c1ccco1   ΔE -35.6 ± 0.8 kcal/mol
  C[Si](C)(C)/C=C(/N)c1ccco1   ΔE -19.3 ± 0.8 kcal/mol
  C[C@H]1[C@H](c2ccco2)N[Si]1(C)C   ΔE -22.4 ± 0.8 kcal/mol


C#CCC(=C)Cl.OSc1cc(=S)oo1
  C#C/C=C(\Cl)CC1(SO)CC(=S)OO1   ΔE -20.4 ± 1.0 kcal/mol